Calculated relative energies of isomers, kcal/mol (gas phase, no zero-point energy; best shapes found; machine-learned potential)

O=C1OCC(NO)O1  0.0
O=C1ONC(CO)O1  2.7 ± 0.6
O=CONC(=O)CO  5.5 ± 0.6
O[C@@]12OC[C@@H](NO1)O2  19.4 ± 0.6

---

CCC1CC(O)=CCO1  0.0
CCC(C)OCC=C=O  14.4 ± 0.4
C/C=C/C/C(O)=C\CO  14.7 ± 0.4

---

C=CC(C)=C=C=S  0.0
CC1=CCC1=C=S  2.3 ± 0.5
C=CC(=C)C#CS  7.0 ± 0.5
C/C=C1\CC1=C=S  18.5 ± 0.5
C=C=C(C)C#CS  20.6 ± 0.5
CC1=CCSC#C1  24.8 ± 0.5

---

C[C@H]1CC[C@H](O)SN1  0.0
CC[C@@H]1C[C@H](O)SN1  1.7 ± 0.6
CCC(CC=O)NS  11.1 ± 0.6

---

C=C=C(C)C(N)=O  0.0
C=C=C(C)C(=N)O  13.1 ± 0.5
C#C/C(C)=C(/[NH-])[OH2+]  79.2 ± 0.5

---

OCC(CO)c1ccc(Cl)cc1  0.0
OC[C@@H]1CO[C@@H]2CC(Cl)=CC=C12  23.3 ± 0.8
OC[C@@H]1CO[C@H]2C=C(Cl)C=C[C@H]12  31.7 ± 0.8